Calculated reactions and barriers (gas phase, electronic energies; ±1.8 kJ/mol)

reactant: NCB([OH:1])[CH:2]=[O:3]
product: NCB1[O:1][CH:2]1[OH:3]
bonds: broken O1–H4; formed O1–C2, O3–H4
barrier: 178 kJ/mol
reaction energy: +116 kJ/mol

reactant: OB(C[NH2:1])[CH:2]=[O:3]
product: OB1C[NH:1][CH:2]1[OH:3]
bonds: broken N1–H4; formed N1–C2, O3–H4
barrier: 220 kJ/mol
reaction energy: +59 kJ/mol

reactant: O=C[B:3](O)[CH2:2][NH2:1]
product: O=C[BH-:3](O)[NH+:1]=[CH2:2]
bonds: broken N1–H4, C2–B3; formed N1–B3, B3–H4
barrier: 249 kJ/mol
reaction energy: +41 kJ/mol